Calculated reactions, lowest barriers found (electronic energies, gas phase; products apart; ±2 kJ/mol)

O[C@H]1C=CN[C@H](F)O1
* N=C/C=C\O.O=CF, activation energy 156 kJ/mol; energy change +77 kJ/mol
* F.OC1C=CN=CO1, activation energy 156 kJ/mol; energy change +38 kJ/mol
* O=C/C=C\NC(O)F, activation energy 213 kJ/mol; energy change -15 kJ/mol
* FC1N=CC=CO1.O, activation energy 230 kJ/mol; energy change +46 kJ/mol
* N=CCC=O.O=CF, activation energy 239 kJ/mol; energy change +60 kJ/mol
* OC(O)/C=C\N=C\F, activation energy 278 kJ/mol; energy change +56 kJ/mol